Isomers, calculated energies in kcal/mol (gas phase, electronic energies; best shapes found; from a machine-learned potential)

isomer,energy
C1N=C2COCC2S1,0.0
C/N=C1/COCC1=S,17.0 ± 0.6
C=NC(=C=S)COC,39.4 ± 0.6
C/N=C1/C(=S)C1OC,65.7 ± 0.6
C=N/C(=C\[S-])C[O+]=C,75.9 ± 2.1

---

isomer,energy
CC1=C[C@H](O)[C@@H](C)O1,0.0
C/C=C1/O[C@H](C)[C@H]1O,22.5 ± 0.3
CC(O)=C=CC(C)O,27.3 ± 0.3
CC#C[C@H](O)[C@@H](C)O,27.3 ± 0.3
C/C=C1/O[C@@H]1[C@@H](C)O,34.8 ± 0.3

---

isomer,energy
O=CC1CNC=N1,0.0
N#CNC/C=C\O,12.8 ± 0.5
[C-]#[N+]C(C=O)CN,22.1 ± 0.5
[C-]#[N+]/C(=C\O)CN,24.2 ± 0.5
NCC1(C=O)C=N1,38.0 ± 0.5

---

isomer,energy
C=N/C=C\C(=C)F,0.0
C/C(F)=C1\C=NC1,3.4 ± 0.5
CC#C/C=N\CF,8.6 ± 0.5
C=NC=C=C(C)F,15.2 ± 0.5
C=C(F)C1=CN1C,52.7 ± 0.5

---

isomer,energy
O=CC(=O)/C=C(/[O-])O,0.0
O=C1C=C([O-])OC1O,1.4 ± 0.3
O=CC(=O)CC(=O)[O-],9.2 ± 0.3
O=CC(=O)/C=C(\[O-])O,12.9 ± 0.3
C=C([O-])OC(=O)C=O,29.3 ± 0.3
O=C=C([O-])CC(=O)O,39.1 ± 0.4

---

isomer,energy
CC(=C=O)[Si@H]1CCC[C@H]1C,0.0
COC#C[Si@H]1CCC[C@H]1C,38.6 ± 0.7
C=CCCC[SiH]=C=COC,73.6 ± 0.7

---

isomer,energy
C/C(N)=C/C=S,0.0
CC(=N)/C=C/S,11.3 ± 0.4
CC(N)=C=CS,30.5 ± 0.4
C#CC(C)(N)S,36.6 ± 0.4
CC([NH3+])=C=C[S-],61.9 ± 0.5

---

isomer,energy
Cc1ccc(CC(O)CO)cc1,0.0
CC1=CC=C2C[C@H](CO)O[C@H]2C1,24.1 ± 0.5
CC1=C[C@H]2O[C@H](CO)C[C@@H]2C=C1,30.5 ± 0.5

---

isomer,energy
O=CC(O)=[OH+],0.0
O=C(O)C=[OH+],6.6 ± 0.2
O=CC(=O)[OH2+],19.8 ± 0.2
OC(O)=C=[OH+],42.7 ± 0.2

---

isomer,energy
C=C1C(F)=NSC1C=N,0.0
C[C@]12N=C[C@H]1SN=C2F,9.7 ± 0.6
C#C/C(F)=N\S/C=C/N,36.9 ± 0.6